Computed reactions, easiest found (electronic energies, gas phase; relative to separate molecules; products apart, ions in contact; ±0.5 kcal/mol)

Reactant: O=C1CC(Oc2ccccc2)CO1
Product: O=C1C=CC=CC1.O=C1C=CCO1
Barrier: 54.4 kcal/mol
Reaction energy: 30.9 kcal/mol

Reactant: O=C1CC(Oc2ccccc2)CO1
Product: O=C1C=CC=CC1.O=C1CC=CO1
Barrier: 60.8 kcal/mol
Reaction energy: 33.5 kcal/mol

Reactant: O=C1CC(Oc2ccccc2)CO1
Product: C=C(CC(=O)O)Oc1ccccc1
Barrier: 96.4 kcal/mol
Reaction energy: 4.0 kcal/mol

Reactant: O=C1CC(Oc2ccccc2)CO1
Product: O=C1C[C@H]2OC3=CCC=C[C@H]3[C@H]2O1
Barrier: 102.4 kcal/mol
Reaction energy: 13.2 kcal/mol

Reactant: O=C1CC(Oc2ccccc2)CO1
Product: O=C1COC(=O)C1.c1ccccc1
Barrier: 106.3 kcal/mol
Reaction energy: 6.8 kcal/mol

Reactant: CC(C)(C)CS.[CH2-][S+](C)C
Product: CC(C)(C)C[S-].C[S+](C)C
Barrier: 1.4 kcal/mol
Reaction energy: -12.0 kcal/mol